Computed activation energies (gas phase, no zero-point energy; relative to separate molecules; closed-shell steps only; from a machine-learned potential)

{"reactant": "NC(=O)N1CC1C(Br)=C=O", "reactions_ev": [{"product": "NC1=NCC=C(Br)C(=O)O1", "barrier": 0.55, "error": 0.03, "type": "[3,3] sigmatropic shift"}, {"product": "NC(=O)N1CC=C(Br)C1=O", "barrier": 1.09, "error": 0.03, "type": "[1,3] shift of a group"}, {"product": "NC(=O)N1C=C(Br)C(=O)C1", "barrier": 1.71, "error": 0.03, "type": "[1,3] shift of a group"}, {"product": "NC(=O)/N=C/C=C(/Br)C=O", "barrier": 1.72, "error": 0.03}, {"product": "NC(=O)/C(Br)=C/CN=C=O", "barrier": 1.87, "error": 0.03}]}


{"reactant": "C=NCC=N.C[C@@H]1N[C@H]1NO", "reactions_ev": [{"product": "C[C@H]1[C@H](NO)N1CNCC=N", "barrier": 1.73, "error": 0.03, "type": "addition"}, {"product": "C=NC[C@H](N)N1[C@@H](C)[C@@H]1NO", "barrier": 1.87, "error": 0.03, "type": "addition"}]}


{"reactant": "C=C(N)C(C)(CO)CF", "reactions_ev": [{"product": "C/C(N)=C(\\C)CF.C=O", "barrier": 1.46, "error": 0.03, "type": "loss of formaldehyde"}, {"product": "CC(=N)C(C)(CO)CF", "barrier": 2.76, "error": 0.03, "type": "[1,3] hydrogen shift"}, {"product": "C[C@@]1(N)[C@H](F)[C@@]1(C)CO", "barrier": 3.37, "error": 0.09}, {"product": "C[C@@]1(CF)COC[C@H]1N", "barrier": 3.64, "error": 0.03}, {"product": "C=C(N)C(C)CF.C=O", "barrier": 4.08, "error": 0.03, "type": "loss of formaldehyde"}, {"product": "C=C=N.CC(CO)CF", "barrier": 4.91, "error": 0.03}]}


{"reactant": "C[C@@]1(O)C=C[C@H](S)C1", "reactions_ev": [{"product": "C[C@@]1(O)C[C@@H]2S[C@@H]2C1", "barrier": 2.36, "error": 0.02}, {"product": "C=C1C=CC(S)C1.O", "barrier": 2.89, "error": 0.02, "type": "loss of water"}, {"product": "C[C@]12C[C@@H](S)C[C@H]1O2", "barrier": 3.15, "error": 0.02}, {"product": "C.OC1=CC=C(S)C1", "barrier": 3.24, "error": 0.02, "type": "loss of methane"}, {"product": "C=CC(S)CC(C)=O", "barrier": 3.68, "error": 0.02}, {"product": "CC(=O)/C=C\\C(C)S", "barrier": 3.72, "error": 0.02}]}


{"reactant": "C/N=C(\\CF)CC#CSC", "reactions_ev": [{"product": "C=NC1(CF)C/C1=C\\SC", "barrier": 2.3, "error": 0.03}, {"product": "CN/C(=C/C#CSC)CF", "barrier": 2.38, "error": 0.03, "type": "[1,3] hydrogen shift"}, {"product": "C=NC(=C)CC#CSC.F", "barrier": 3.14, "error": 0.03, "type": "loss of hydrogen fluoride"}]}


{"reactant": "CC1NC(C(N)=O)=C1N", "reactions_ev": [{"product": "CC1N/C(=C(\\N)O)C1=N", "barrier": 0.86, "error": 0.03, "type": "[1,5] hydrogen shift"}, {"product": "C/C=C(\\N)C(=N)C(N)=O", "barrier": 1.35, "error": 0.03, "type": "ring opening"}, {"product": "CC1NC(C(=N)O)=C1N", "barrier": 2.0, "error": 0.03, "type": "[1,3] hydrogen shift"}]}


{"reactant": "C/C(O)=C(/N)Br.C=C1CPC1C", "reactions_ev": [{"product": "C=C(O)[C@@](N)(Br)[C@@]1(C)CP[C@H]1C", "barrier": 1.77, "error": 0.04, "type": "addition"}, {"product": "C=C(CC)CPN/C(Br)=C(/C)O", "barrier": 3.03, "error": 0.04}]}


{"reactant": "C=CC1=CNCC1(C)O", "reactions_ev": [{"product": "C[C@@]1(O)CN[C@@H]2CC=C21", "barrier": 2.14, "error": 0.03, "type": "ring closure (ring of 4)"}, {"product": "C=CC1=C(C)CN=C1.O", "barrier": 2.55, "error": 0.03, "type": "loss of water"}, {"product": "C=C[C@@]12CNC[C@]1(C)O2", "barrier": 3.51, "error": 0.03}, {"product": "C.C=CC1=CNCC1=O", "barrier": 3.68, "error": 0.03, "type": "loss of methane"}, {"product": "C=C/C(=C/NC)C(C)=O", "barrier": 3.74, "error": 0.03}]}


{"reactant": "CC/C(C#N)=C(/C)NC", "reactions_ev": [{"product": "C.C=C(C#N)/C(C)=N/C", "barrier": 2.98, "error": 0.03, "type": "loss of methane"}, {"product": "C=C([NH2+]C)[C-](C#N)CC", "barrier": 3.26, "error": 0.03, "type": "[1,3] hydrogen shift"}, {"product": "C=C.CNC(C)=C=C=N", "barrier": 3.47, "error": 0.03, "type": "loss of ethylene"}, {"product": "CCC(=C=N)C1(C)CN1", "barrier": 4.48, "error": 0.03}]}


{"reactant": "OC1=C2CSC(C2)O1", "reactions_ev": [{"product": "C=C(CC=S)C(=O)O", "barrier": 0.21, "error": 0.02}, {"product": "O=C1O[C@@H]2C[C@H]1CS2", "barrier": 0.93, "error": 0.02, "type": "[1,3] hydrogen shift"}, {"product": "O=C=C1CSC(O)C1", "barrier": 1.87, "error": 0.02}]}


{"reactant": "CC(=N)CC=O.S=CC1=NS1", "reactions_ev": [{"product": "CC1(CC=O)NSC=C2SN21", "barrier": 0.24, "error": 0.04, "type": "[4+2] cycloaddition"}, {"product": "CC(=N)/C=C/OC1(C=S)NS1", "barrier": 1.17, "error": 0.03, "type": "addition"}]}


{"reactant": "N#CC1=CNS1.OCN1CC1O", "reactions_ev": [{"product": "N#C/C(=C/[NH-])S[N+]1(CO)CC1O", "barrier": 0.05, "error": 0.04}, {"product": "N=C(OC1CN1CO)C1=CNS1", "barrier": 2.35, "error": 0.04, "type": "addition"}]}